Computed activation energies (gas phase, electronic energies; relative to separate molecules; closed-shell steps only; machine-learned potential)

# N=CC1CCO1.O=CC1=CNC1
1. N[C@@H]([C@@H]1CCO1)[C@@]1(C=O)C=NC1; activation energy 24.1 ± 0.8 kcal/mol
2. N=C([C@@H]1CCO1)[C@H]1NC/C1=C/O; activation energy 41.5 ± 0.9 kcal/mol
3. O=CC1=CN[C@@H]1NC[C@@H]1CCO1; activation energy 45.4 ± 0.8 kcal/mol
4. N=C[C@@H]1C[C@@H]([C@H]2NC/C2=C/O)O1; activation energy 51.1 ± 0.8 kcal/mol

* * *

# C1C2CP1SS2.CC1(C)CCP1
1. CC1(C)CC[PH]12CC1CP2SS1; activation energy 52.0 ± 0.8 kcal/mol

* * *

# CC/C(NO)=C(\N)N(C)OC
1. CCC(=N\O)/C(N)=N/C.CO; activation energy 21.1 ± 0.8 kcal/mol
2. CCC(=N\O)/C(N)=N\C.CO; activation energy 28.4 ± 0.8 kcal/mol
3. C.C=C(NO)C(=N)N(C)OC; activation energy 74.4 ± 0.8 kcal/mol

* * *

# C=C(CC)OCCCl
1. C=CCl.CCC(C)=O; activation energy 50.7 ± 0.6 kcal/mol
2. C=COC(=C)CC.Cl; activation energy 65.1 ± 0.6 kcal/mol
3. C=C(CC)OC(C)Cl; activation energy 71.3 ± 0.6 kcal/mol
4. C=C(O)CC.C=CCl; activation energy 73.1 ± 0.6 kcal/mol
5. C#CCC.OCCCl; activation energy 82.9 ± 0.6 kcal/mol
6. C=C=CC.OCCCl; activation energy 86.5 ± 0.6 kcal/mol

* * *

# C=C[C@@](C=N)(CC)O[C@@H](C)O
1. C#N.C/C=C(/CC)OC(C)O; activation energy 43.1 ± 0.8 kcal/mol
2. C=CC(O)(C=N)CC.CC=O; activation energy 46.9 ± 0.8 kcal/mol
3. CC[C@]1(C=N)CCO[C@H](C)O1; activation energy 67.2 ± 0.8 kcal/mol
4. C#C.CC/C(=C/N)OC(C)O; activation energy 71.6 ± 0.8 kcal/mol
5. C=C=C(C=N)CC.CC(O)O; activation energy 79.3 ± 0.8 kcal/mol
6. CC[C@]1(O[C@@H](C)O)C=NCC1; activation energy 88.2 ± 0.8 kcal/mol
7. C#N.C=C[C@@H](CC)O[C@@H](C)O; activation energy 96.9 ± 1.0 kcal/mol

* * *

# C=C(O)SCF.NPC(O)(F)S
1. C[C@@](O)(SCF)S[C@](O)(F)PN; activation energy 31.7 ± 0.9 kcal/mol

* * *

# Cc1sc([O-])c(C)[n+]1C
1. C=C1SC(=O)C(C)N1C; activation energy 69.6 ± 0.6 kcal/mol
2. C=C1C(=O)SC(C)N1C; activation energy 71.1 ± 0.6 kcal/mol
3. C[C]SC(=O)/C(C)=N/C; activation energy 74.3 ± 0.7 kcal/mol
4. C=C([S-])/[N+](C)=C(/C)C=O; activation energy 80.9 ± 0.7 kcal/mol
5. CC#COS/C(C)=N/C; activation energy 115.9 ± 0.8 kcal/mol

* * *

# CC1SCOC1=O
1. CC(C=O)SC=O; activation energy 76.8 ± 0.5 kcal/mol
2. C=[O+]C(=O)C(C)[S-]; activation energy 76.8 ± 2.1 kcal/mol
3. CC1=C(O)OCS1; activation energy 78.7 ± 0.5 kcal/mol

* * *

# C[C@@H]1[C@H]2C(=N)[C@@]12C
1. C/C=C(\C)C=C=N; activation energy 40.3 ± 0.5 kcal/mol
2. C/C=C/C(C)=C=N; activation energy 42.7 ± 0.5 kcal/mol
3. C=C1C(N)=CC1C; activation energy 55.5 ± 0.6 kcal/mol
4. C[C@@H]1C[C@@]1(C)C#N; activation energy 68.7 ± 0.5 kcal/mol
5. C[C@@H]1[C@H](C)[C@H]1C#N; activation energy 69.2 ± 0.5 kcal/mol
6. C[C@@H]1C2=C(N)[C@]21C; activation energy 89.5 ± 0.5 kcal/mol

* * *

# COC1(C)NOCC(O)=C1C
1. CC1=NOCC(O)=C1C.CO; activation energy 49.6 ± 0.8 kcal/mol
2. C=C(O)/C(C)=C(\C)OC.N=O; activation energy 60.6 ± 0.9 kcal/mol
3. COC1(C)[NH2+]OC=C(O)[C-]1C; activation energy 61.8 ± 0.8 kcal/mol
4. C=C(O)[C@@H](C)[C@@](C)(N=O)OC; activation energy 62.6 ± 0.8 kcal/mol
5. CO[C@@]1(C)NOCC(=O)[C@@H]1C; activation energy 70.4 ± 0.8 kcal/mol

* * *

# C=CC(Cl)(Br)C#CS
1. C[C@@H]1C(=C=S)[C@]1(Cl)Br; activation energy 35.0 ± 0.6 kcal/mol
2. Br.C=CC(Cl)=C=C=S; activation energy 35.7 ± 0.6 kcal/mol
3. C=CC(Cl)=C=C(S)Br; activation energy 36.7 ± 2.1 kcal/mol
4. C=CC(Br)=C=C(S)Cl; activation energy 45.9 ± 2.1 kcal/mol
5. C=CC(Cl)(Br)C=C=S; activation energy 46.4 ± 0.6 kcal/mol

* * *

# CC1=NC1(C)O.SC1=CCNC1
1. C[C@@]1([C@@H]2CNCC2=S)N[C@@]1(C)O; activation energy 17.2 ± 0.8 kcal/mol
2. C[C@@H]1N([C@H]2CNCC2=S)[C@@]1(C)O; activation energy 22.8 ± 0.9 kcal/mol
3. C[C@@H]1N([C@H]2CNCC2=S)[C@]1(C)O; activation energy 23.5 ± 0.8 kcal/mol
4. CC1=N[C@@]1(C)O[C@]1(S)CCNC1; activation energy 50.7 ± 0.8 kcal/mol
5. C[C@@]1(O)N[C@]1(C)N1CC=C(S)C1; activation energy 59.7 ± 2.2 kcal/mol